Lowest calculated barriers found (gas phase, electronic energies; products apart; machine-learned potential)

Start: NSCCC(O)(F)S
- F.NSCCC(O)=S: energy change 15 ± 2 kJ/mol   activation energy 157 ± 2 kJ/mol
- F.NSCCC(=O)S: energy change 5 ± 2 kJ/mol   activation energy 168 ± 2 kJ/mol
- NSCCC(F)=S.O: energy change 55 ± 2 kJ/mol   activation energy 179 ± 2 kJ/mol
- NSCCC(=O)F.S: energy change 1 ± 2 kJ/mol   activation energy 192 ± 2 kJ/mol
- F.NSC/C=C(\O)S: energy change 74 ± 2 kJ/mol   activation energy 248 ± 2 kJ/mol
- NSC/C=C(/O)F.S: energy change 102 ± 2 kJ/mol   activation energy 269 ± 2 kJ/mol
- CCSN.OC(F)=S: energy change 54 ± 2 kJ/mol   activation energy 339 ± 2 kJ/mol

* * *

Start: [BH3-]N(C#[O+])C[N+](=O)[O-]
- [BH3-][N+](=C)C(=O)ON=O: energy change -23 ± 2 kJ/mol   activation energy 128 ± 2 kJ/mol
- BNC[N+](=O)[O-].[C-]#[O+]: energy change -140 ± 2 kJ/mol   activation energy 247 ± 2 kJ/mol
- [BH3-]n1c[n+](O)oc1=O: energy change -29 ± 2 kJ/mol   activation energy 276 ± 2 kJ/mol

* * *

Start: CC(=O)NC(C)N=O
- CC1=NOC(C)(O)N1: energy change -70 ± 2 kJ/mol   activation energy 138 ± 2 kJ/mol
- C/C(O)=N\C(C)N=O: energy change 53 ± 2 kJ/mol   activation energy 189 ± 2 kJ/mol
- CC(=O)N=O.CC=N: energy change 159 ± 9 kJ/mol   activation energy 197 ± 9 kJ/mol
- C/C([O-])=N/C(C)[NH+]=O: energy change 149 ± 2 kJ/mol   activation energy 202 ± 2 kJ/mol
- C=CN=O.CC(=N)O: energy change 135 ± 2 kJ/mol   activation energy 263 ± 2 kJ/mol
- CC(=O)N/C(C)=N/O: energy change -73 ± 2 kJ/mol   activation energy 280 ± 2 kJ/mol
- C=C(O)NC(C)N=O: energy change 103 ± 2 kJ/mol   activation energy 291 ± 2 kJ/mol
- C.CC(N=O)N=C=O: energy change 62 ± 2 kJ/mol   activation energy 371 ± 2 kJ/mol
- C.CC(=O)/N=C\N=O: energy change 140 ± 9 kJ/mol   activation energy 442 ± 2 kJ/mol

* * *

Start: NCBc1cccs1
- C=[NH+][BH2-]c1cccs1: energy change 15 ± 2 kJ/mol   activation energy 199 ± 2 kJ/mol
- [NH3+]C/B=C1\[CH-]C=CS1: energy change 321 ± 9 kJ/mol   activation energy 327 ± 2 kJ/mol

* * *

Start: CC[C@]1(C)[C@H]2NN21
- CC/C(C)=N\C=N: energy change -233 ± 2 kJ/mol   activation energy 91 ± 9 kJ/mol
- CCC(C)C1N=N1: energy change -107 ± 2 kJ/mol   activation energy 175 ± 2 kJ/mol
- C=C(CC)C1NN1: energy change -68 ± 2 kJ/mol   activation energy 271 ± 9 kJ/mol

* * *

Start: CC(C#N)N=O
- C=CC#N.N=O: energy change 104 ± 2 kJ/mol   activation energy 194 ± 2 kJ/mol
- C/C(C#N)=[NH+]/[O-]: energy change -28 ± 2 kJ/mol   activation energy 207 ± 2 kJ/mol
- C/C(C#N)=N\O: energy change -78 ± 2 kJ/mol   activation energy 261 ± 2 kJ/mol
- C/C(C#N)=N/O: energy change -78 ± 2 kJ/mol   activation energy 263 ± 2 kJ/mol
- CO/N=C/C#N: energy change -18 ± 2 kJ/mol   activation energy 282 ± 9 kJ/mol